[1,3] hydrogen shift: 15 computed examples (electronic energies, gas phase; closed-shell steps only; from a machine-learned potential)

reaction energy, barrier in kcal/mol
- CCC=C=CC(C)(N)S → CCC=C=CC(C)([NH3+])[S-]: 19.8 ± 0.6, 31.7 ± 0.6
- CC1=NC(C)=NC1 → C=C1N=C(C)CN1: 11.4 ± 0.5, 77.4 ± 0.5
- CC(=O)C(F)N(C)O → C=C(O)C(F)N(C)O: 10.2 ± 0.6, 71.1 ± 0.6
- CC=C=CC1=CC1 → C=C/C=C\C1=CC1: -14.2 ± 0.3, 70.8 ± 0.3
- CCP(CC)/C(S)=C(\O)S → CC[PH](CC)=C([S-])C(O)=[SH+]: 6.9 ± 0.7, 32.4 ± 0.7
- C[C@@H]1NCC(=N)[C@]1(F)Br → C[C@@H]1NC=C(N)[C@]1(F)Br: -0.5 ± 0.6, 79.8 ± 0.6
- C=C(/C=C/C)N(C)C → [CH-]=C(/C=C/C)[NH+](C)C: 62.6 ± 0.6, 68.2 ± 0.6
- CCC(=O)C(C)(F)CC → C/C=C(\O)C(C)(F)CC: 11.1 ± 0.6, 75.4 ± 0.6
- CC1=NC(C)=NC1 → C=C1CN=C(C)N1: 6.8 ± 0.5, 75.6 ± 0.5
- C=C(CCN)NC → [CH-]=C(CCN)[NH2+]C: 70.4 ± 0.5, 75.5 ± 0.5
- CC(=O)OCC(=[NH2+])O → C=C(O)OCC(=[NH2+])O: 27.6 ± 0.6, 77.1 ± 0.6
- CC(=O)OCC(=[NH2+])O → CC(=O)O/C=C(/N)[OH2+]: 53.2 ± 0.6, 97.2 ± 0.6
- C=CCC(OC)C(=N)CS → C=CC/C(OC)=C(\N)CS: 2.8 ± 0.7, 69.6 ± 0.7
- CCCC(=S)OCCN → CC/C=C(\S)OCCN: 16.2 ± 0.6, 65.8 ± 0.6
- C[Si](C)(C)C1=CC=C[NH+]1CO → C[Si](C)(C)C1C=C[CH-][NH+]1C=[OH+]: 58.4 ± 2.2, 72.3 ± 2.1